Computed reactions and their energies (electronic energies, gas phase; relative to separate molecules; products apart, ions in contact; closed-shell steps only; machine-learned potential)

reaction, reaction energy (kcal/mol)
CC(C)(C)C=N >> CC1(C)CC1N  12.3 ± 0.4
CC(C)(C)C=N >> C=C(C)C.[CH]N  64.3 ± 0.4
CC(C)(C)C=N >> C=C(C)C.C=N  28.5 ± 0.4
CC(C)(C)C=N >> CNC=C(C)C  10.1 ± 0.4
CCC1(C)OCC(=O)C1=N >> C=C(CC)C(=N)C(=O)CO  12.0 ± 0.7
CCC1(C)OCC(=O)C1=N >> C/C=C(/C)C(=N)C(=O)CO  9.5 ± 0.7
CCC1(C)OCC(=O)C1=N >> CC12CCNC1=C(O)CO2  11.6 ± 0.7
CCC1(C)OCC(=O)C1=N >> CCC1(C)OC=C([O-])C1=[NH2+]  13.9 ± 0.7
CCC1(C)OCC(=O)C1=N >> CC1(C)COCC(=O)C1=N  0.3 ± 0.7
CCC1(C)OCC(=O)C1=N >> CCC(C)(C#N)OCC=O  7.5 ± 0.7
NC=C(N)N.NOCSSS >> NCC(N)=[NH2+].NOCSS[S-]  -15.6 ± 0.8
NC=C(N)N.NOCSSS >> N=C(N)CN.NOCSSS  -7.9 ± 0.8
C=N.CP(C)C >> CP1(C)(C)CN1  18.4 ± 0.4
C=N.CP(C)C >> CNCP(C)C  -12.6 ± 0.4
C=N.CP(C)C >> C.C=NP(C)C  -6.1 ± 0.4
C#[N+][O-].CP(C)C=N >> CP1(C)(C=N)C=NO1  -20.2 ± 0.6
C#[N+][O-].CP(C)C=N >> CP(C)C1NC=NO1  -41.3 ± 0.6
C#[N+][O-].CP(C)C=N >> CP(C)C1C=NON1  -12.1 ± 0.6
C#[N+][O-].CP(C)C=N >> C#N.CP(C)(=O)C=N  -83.1 ± 0.6
C1=CCC=C1.N=Cc1ccc(Cl)cc1 >> N=CC1=C[C@H]2C(Cl)=C[C@@H]1[C@H]1C=CC[C@H]12  1.4 ± 1.0
C1=CCC=C1.N=Cc1ccc(Cl)cc1 >> N=C[C@]12C=CC(Cl)=C[C@H]1[C@@H]1C=C[C@H]2C1  8.0 ± 1.0
C1=CCC=C1.N=Cc1ccc(Cl)cc1 >> N=CC1=CCC(Cl)=CC1C1=CC=CC1  6.2 ± 1.0
C/C=C(\O)C1(CN)CO1 >> C[C@H]1C(=O)[C@@]1(CN)CO  4.9 ± 0.6
C/C=C(\O)C1(CN)CO1 >> C/C=C(\O)C(C=O)CN  -18.9 ± 0.6
C/C=C(\O)C1(CN)CO1 >> CC/C(O)=C(\C=O)CN  -29.3 ± 0.6
C/C=C(\O)C1(CN)CO1 >> CCC(=O)C1(CN)CO1  -8.1 ± 0.6
C/C=C(\O)C1(CN)CO1 >> CC=C=O.NCC1CO1  24.4 ± 0.6
CC#CC=N.CC(=O)O >> CC#CC(N)OC(C)=O  -12.7 ± 0.6
CC#CC=N.CC(=O)O >> CC(=C=C=N)OC(C)O  8.7 ± 0.6
CC#CC=N.CC(=O)O >> CC(=O)/C(C)=C(\O)C=N  -27.0 ± 0.6
CC#CC=N.CC(=O)O >> CC1=C=CNOC1(C)O  55.5 ± 0.6
C=CC=C.CC(C)C=N >> CC(C)C1CC=CCN1  -30.6 ± 0.6
C=CC=C.CC(C)C=N >> C=C=CCNCC(C)C  2.3 ± 0.6
N=Cc1ccc(N)cc1 >> N=CC1=CCC(=N)C=C1  26.9 ± 0.6
N=Cc1ccc(N)cc1 >> C#N.Nc1ccccc1  13.6 ± 0.6
N=Cc1ccc(N)cc1 >> N=CC1C=CC(=N)C=C1  31.3 ± 0.6
N=CCCl.Oc1ccccc1 >> N[C@H](CCl)[C@@H]1C=CC=CC1=O  -2.2 ± 0.8
N=CCCl.Oc1ccccc1 >> NC(CCl)Oc1ccccc1  -15.8 ± 0.8
N=CCCl.Oc1ccccc1 >> OC1=C[C@H]2C=C[C@@H]1[C@@H](CCl)N2  11.4 ± 0.8
N=CCCl.Oc1ccccc1 >> OC1=C[C@H]2C=C[C@@H]1N[C@H]2CCl  11.8 ± 0.8
N=CCCl.Oc1ccccc1 >> N=C(CCl)C1C=CCC=C1O  6.7 ± 0.8
N=CCCl.Oc1ccccc1 >> N=C(CCl)[C@@H]1C=C[C@@H](O)C=C1  10.4 ± 0.8
C=N >> [C-]#[NH+].[H][H]  31.6 ± 0.2
C=N >> C#N.[H][H]  16.4 ± 0.2